Calculated reactions, lowest barriers found (electronic energies, gas phase; relative to separate molecules; products apart, ions in contact; closed-shell steps only; from a machine-learned potential)

{
  "reactant": "CNC(C)(C)NN",
  "reactions_kcal_mol": [
    {
      "product": "C[NH2+]C(C)(C)[N-]N",
      "reaction_energy": 51.5,
      "barrier": 53.5,
      "error": 0.5,
      "type": "[1,3] hydrogen shift"
    },
    {
      "product": "CC(C)=NN.CN",
      "reaction_energy": 7.4,
      "barrier": 56.5,
      "error": 0.5,
      "type": "loss of methylamine"
    },
    {
      "product": "C=C(C)NC.NN",
      "reaction_energy": 18.1,
      "barrier": 69.0,
      "error": 0.5
    }
  ]
}

---

{
  "reactant": "CC(=O)O[C@@H]1C[C@@H]1C",
  "reactions_kcal_mol": [
    {
      "product": "C=CC(C)OC(C)=O",
      "reaction_energy": -8.5,
      "barrier": 55.6,
      "error": 0.3
    },
    {
      "product": "C/C=C\\COC(C)=O",
      "reaction_energy": -6.9,
      "barrier": 58.1,
      "error": 0.3
    },
    {
      "product": "CC(=O)O.CC1C=C1",
      "reaction_energy": 39.8,
      "barrier": 64.5,
      "error": 0.3,
      "type": "loss of acetic acid"
    },
    {
      "product": "C=C(C)COC(C)=O",
      "reaction_energy": -8.6,
      "barrier": 71.4,
      "error": 0.4
    },
    {
      "product": "C=C(O)O[C@@H]1C[C@@H]1C",
      "reaction_energy": 25.1,
      "barrier": 74.1,
      "error": 0.3,
      "type": "[1,3] hydrogen shift"
    },
    {
      "product": "C[C@@]1(O)C[C@H]2C[C@H]2O1",
      "reaction_energy": 9.1,
      "barrier": 88.0,
      "error": 0.3
    }
  ]
}

---

{
  "reactant": "CCOC(F)(N=N)SC",
  "reactions_kcal_mol": [
    {
      "product": "C=S.CCO/C(F)=N\\N",
      "reaction_energy": 17.9,
      "barrier": 34.5,
      "error": 0.6
    },
    {
      "product": "CCO.CS[C]F.N#N",
      "reaction_energy": 6.7,
      "barrier": 40.2,
      "error": 0.7
    },
    {
      "product": "CC=O.CS/C(F)=N/N",
      "reaction_energy": -0.6,
      "barrier": 42.5,
      "error": 0.6,
      "type": "loss of acetaldehyde"
    },
    {
      "product": "CC=O.CS/C(F)=N\\N",
      "reaction_energy": 1.4,
      "barrier": 44.9,
      "error": 0.6,
      "type": "loss of acetaldehyde"
    },
    {
      "product": "C=C.CSC(O)(F)N=N",
      "reaction_energy": 15.0,
      "barrier": 65.2,
      "error": 0.6,
      "type": "loss of ethylene"
    }
  ]
}

---

{
  "reactant": "C[C@@H]1[C@H]2PCC[C@@]12N",
  "reactions_kcal_mol": [
    {
      "product": "CCC1(N)C=PCC1",
      "reaction_energy": -8.2,
      "barrier": 70.8,
      "error": 2.1
    },
    {
      "product": "C=CC1(N)CCPC1",
      "reaction_energy": -5.0,
      "barrier": 74.0,
      "error": 0.6
    },
    {
      "product": "CCP[C@H]1C(=N)[C@@H]1C",
      "reaction_energy": 24.6,
      "barrier": 108.2,
      "error": 0.6
    }
  ]
}

---

{
  "reactant": "C=C=NC1(F)OCN1N=C",
  "reactions_kcal_mol": [
    {
      "product": "C=C1CN=[N+]2COC2(F)[N-]1",
      "reaction_energy": 12.8,
      "barrier": 20.6,
      "error": 0.8,
      "type": "ring closure (ring of 6)"
    },
    {
      "product": "C=C=NC(=O)F.C=NN=C",
      "reaction_energy": -6.5,
      "barrier": 38.1,
      "error": 0.7,
      "type": "retro-[2+2] cycloaddition"
    },
    {
      "product": "C#C/N=C(/F)OC/N=[NH+]/[CH2-]",
      "reaction_energy": 21.8,
      "barrier": 45.2,
      "error": 0.9
    },
    {
      "product": "C=C/N=C(/F)N(C=O)N=C",
      "reaction_energy": -31.1,
      "barrier": 47.3,
      "error": 0.7
    },
    {
      "product": "C=C=N/C(F)=N/N=C.C=O",
      "reaction_energy": 11.6,
      "barrier": 54.3,
      "error": 0.7,
      "type": "retro-[2+2] cycloaddition"
    }
  ]
}

---

{
  "reactant": "OC1=NSCC1.S=C1C(Br)=NN2CN12",
  "reactions_kcal_mol": [
    {
      "product": "O=C1CCSN1C1(S)C(Br)=NN2CN21",
      "reaction_energy": -13.9,
      "barrier": 6.6,
      "error": 1.0,
      "type": "addition"
    },
    {
      "product": "SC1(OC2=NSCC2)C(Br)=NN2CN21",
      "reaction_energy": -4.6,
      "barrier": 40.6,
      "error": 1.0,
      "type": "addition"
    }
  ]
}

---

{
  "reactant": "CC1(Br)C=C1.CSCSC=S",
  "reactions_kcal_mol": [
    {
      "product": "CSCS[C@@H]1S[C@H]1/C=C(\\C)Br",
      "reaction_energy": -51.3,
      "barrier": 30.7,
      "error": 0.9
    }
  ]
}

---

{
  "reactant": "C=C(N)[C@@H](N[C@@H](C)O)[C@@H](N)S",
  "reactions_kcal_mol": [
    {
      "product": "C/C(N)=C/NC(C)O.N=CS",
      "reaction_energy": 15.8,
      "barrier": 49.2,
      "error": 0.8
    },
    {
      "product": "CC(=[NH2+])[C@H](C=N)N[C@@H](C)O.[SH-]",
      "reaction_energy": 35.2,
      "barrier": 50.4,
      "error": 0.8
    },
    {
      "product": "C[C@@H]1N[C@@H]([C@@H](N)S)[C@](C)(N)O1",
      "reaction_energy": -10.6,
      "barrier": 50.8,
      "error": 0.8
    },
    {
      "product": "C=C(N)[C@@H](N)[C@@H](N)S.CC=O",
      "reaction_energy": 11.5,
      "barrier": 53.8,
      "error": 0.8,
      "type": "loss of acetaldehyde"
    }
  ]
}